Computed activation energies (electronic energies, gas phase; relative to the pair in contact; closed-shell steps only; machine-learned potential, ±0.03 eV)

**COC(=O)OCC(=O)O.[Br-]**
  CBr.O=C(O)COC(=O)[O-]   barrier 2.61 eV
  COC(=O)[O-].O=C(O)CBr   barrier 2.63 eV
  COC(=O)OCBr.O=[C-]O   barrier 3.00 eV
  C=O.O=C(O)CO[C]O.[Br-]   barrier 4.66 eV
  C=O.O=COCC(=O)O.[Br-]   barrier 4.66 eV

---

**COC(=O)OCF.[Br-]**
  CBr.O=C([O-])OCF   barrier 0.78 eV
  COC(=O)[O-].FCBr   barrier 1.20 eV
  COC([O-])(F)OCBr   barrier 1.61 eV

---

**COCCOC(=O)OC.[Br-]**
  CBr.COCCOC(=O)[O-]   barrier 0.91 eV
  CBr.COC(=O)OCC[O-]   barrier 1.93 eV
  COC(=O)OCCBr.C[O-]   barrier 2.12 eV
  C=COC.COC(=O)O.[Br-]   barrier 2.28 eV
  COC(=O)[O-].COCCBr   barrier 2.60 eV